Isomers, calculated energies in eV (gas phase, electronic energies; best shapes found; ±0.03 eV)

C[C@@]12[C@H]3[C@@H]1CC[C@]32C=N < C/N=C1/CCC=C=C1C < CCC=C=C(C)C1=NC1 < CC#C[C@@H]1CC[C@@]12CN2 < CC1=C=CCCC12CN2 < CC1=C(CN)CCC#C1 < CC1=C2[C@@H]3CC[C@]12CN3
0.00, 0.73, 0.98, 1.14, 1.28, 1.42, 1.50

---

CC(=N)C(C)C(=N)N < C[C@@H]1C(N)=NN[C@@H]1C < C[C@@H]1C(=N)NN[C@@H]1C < C[C@H]1[C@@H](C)N=N[C@@H]1N < CCC(C)NN=C=N < C[C@@H]1[C@H](C)[C@@]1(N)N=N
0.00, 0.60, 0.83, 0.94, 1.73, 1.99